Computed reactions and their energies (gas phase, no zero-point energy; reactants and products apart; closed-shell steps only; machine-learned potential)

**C[C@H]1[C@@H](Cl)C[C@]1(C)F**
- C=C[C@@H](Cl)C[C@H](C)F: ΔE = +0.07 ± 0.02 eV
- C=C(F)CC(Cl)CC: ΔE = +0.04 ± 0.02 eV

---

**ClC#CC1=CS1.N#CN1OO1**
- N#CN=O.O=S1C=C1C#CCl: ΔE = -3.68 ± 0.03 eV
- ClC1=C=C2SC2N=C1N1OO1: ΔE = -1.73 ± 0.03 eV  ([4+2] cycloaddition)

---

**CC(C(=N)O)C(C)(Cl)Cl**
- CC(C(N)=O)C(C)(Cl)Cl: ΔE = -0.54 ± 0.03 eV  ([1,3] hydrogen shift)
- C=C(Cl)C(C)C(=N)O.Cl: ΔE = +0.76 ± 0.03 eV  (loss of hydrogen chloride)
- C/C(Cl)=C(/C)C(=N)O.Cl: ΔE = +0.68 ± 0.03 eV  (loss of hydrogen chloride)
- CC(C#N)C(C)(Cl)Cl.O: ΔE = +0.41 ± 0.03 eV  (loss of water)
- CC(=C=N)C(C)(Cl)Cl.O: ΔE = +1.47 ± 0.03 eV  (loss of water)

---

**CONC(=C\N)/C=C/O**
- CO.N=CC(=N)/C=C/O: ΔE = -1.01 ± 0.03 eV  (loss of methanol)

---

**C/C=C\OCCO**
- C=CO.CCC=O: ΔE = +0.14 ± 0.01 eV
- C/C=C\OC.C=O: ΔE = +0.95 ± 0.01 eV  (loss of formaldehyde)

---

**C/C(Br)=C(\N)F.CCC(S)CC**
- CCC(CC)S[C@](N)(F)[C@H](C)Br: ΔE = -1.06 ± 0.04 eV  (addition)
- CCC(S)(CC)[C@](N)(F)[C@H](C)Br: ΔE = -1.07 ± 0.04 eV  (addition)
- CC[C@H](S)[C@H](C)[C@@](N)(F)[C@@H](C)Br: ΔE = -1.02 ± 0.04 eV  (addition)

---

**CC1(C=N)CON1**
- C=O.CC(=N)C=N: ΔE = -1.33 ± 0.02 eV  (retro-[2+2] cycloaddition)

---

**C[C@H]1S[C@@H](N)C=C1/C=C/O**
- CC(S)C(=C\C=N)/C=C/O: ΔE = +0.79 ± 0.03 eV
- C[C@H]1S[C@H]2N[C@H]2[C@@H]1/C=C/O: ΔE = +0.88 ± 0.03 eV